Ring closure (ring of 5), calculated reaction energy (gas phase, no zero-point energy; closed-shell steps only)

reaction energy in eV
O=COC#CF | Fc1[c-][o+]co1 | 0.40 ± 0.02
C=C(CN=S)C(C)=O | C/C([O-])=C1\CN=[S+]C1 | 0.52 ± 0.09
C=NC(=S)C#N | [S-]C1=NC[N+]#C1 | 2.52 ± 0.09
C#CCCC(=N)[O-] | [CH-]=C1CCC(=O)N1 | 0.23 ± 0.02